[3,3] sigmatropic shift: 10 computed examples (electronic energies, gas phase; closed-shell steps only; ±0.8 kcal/mol)

reaction energy in kcal/mol
O=C(CBr)OCc1ccncc1 | C=C1C=CN=CC1OC(=O)CBr | 30
C=NOC(F)/C(=C/C)CO | CC(CN=O)/C(=C/F)CO | 13
N#CCOC(=O)CC1CCC1 | C=C=NOC(=O)CC1CCC1 | 59
C[C@H](C=S)[C@@]1(C)CC=N1 | C/C=C/SC1CC(C)=N1 | -2
C#COC(Br)=C=C=CN | N/C=C(\C#CBr)C=C=O | -54
COC(=O)c1ccc(C(=O)N=[N+]=[N-])o1 | COC(=O)C1=CC(N=[N+]=[N-])C(=C=O)O1 | 48
C=CCC(=O)OCc1cccs1 | C=CCC(=O)OC1C=CSC1=C | 19
C=CCCC(=O)OCC(=C)C | C=CCOC(=C)OCC(=C)C | 38
CN1C=C(CO)C1(C)SC#N | CC1=C(CO)C(N=C=S)N1C | -5
C=C=CC(=O)N=C=CC#CC | C=C(C=C=O)C(C#N)C#CC | -27